Computed reactions, easiest found (electronic energies, gas phase; products apart; closed-shell steps only)

reaction, barrier, reaction energy (kcal/mol)
C#CC1CC(C)(C)NP1 >> C=C1C2CC(C)(C)NP12  47.2 ± 0.6  -6.7 ± 0.6
C#CC1CC(C)(C)NP1 >> CC1(C)CC=C=CPN1  58.2 ± 0.6  9.1 ± 0.7
C#CC1CC(C)(C)NP1 >> C#CC(=P)CC(C)(C)N  61.8 ± 0.7  21.7 ± 0.6
C#CC1CC(C)(C)NP1 >> C=C1[C@H]2[C@@H]1PNC2(C)C  102.6 ± 0.7  0.1 ± 0.6
C[C@H]1CC(=N)[C@@H]1N >> CC([CH-][NH3+])CC#N  56.0 ± 0.5  38.7 ± 0.5
C[C@H]1CC(=N)[C@@H]1N >> C/C=C/N.C=C=N  64.1 ± 2.1  27.3 ± 0.5
C[C@H]1CC(=N)[C@@H]1N >> CCCC(=N)C=N  89.5 ± 0.5  -7.9 ± 0.5
C/C=C/C(=N)C(F)(Cl)CN >> C[C@H]1CC(=N)[C@](F)(Cl)CN1  52.5 ± 0.7  -14.4 ± 0.7
C/C=C/C(=N)C(F)(Cl)CN >> C/C=C/C(=N)/C(Cl)=C/N.F  66.3 ± 0.7  4.9 ± 0.7
C/C=C/C(=N)C(F)(Cl)CN >> CC[C@H]1NC[C@](F)(Cl)C1=N  69.2 ± 0.7  -7.6 ± 0.7
C/C=C/C(=N)C(F)(Cl)CN >> CC[C@H]1NC[C@@](F)(Cl)C1=N  69.6 ± 0.7  -7.2 ± 0.7
C/C=C/C(=N)C(F)(Cl)CN >> C/C=C/C(=N)C(F)Cl.C=N  84.4 ± 0.7  27.5 ± 0.7
C/C=C/C(=N)C(F)(Cl)CN >> C/C=C/C#N.NCC(F)Cl  101.5 ± 0.7  7.1 ± 0.7
C#CCC(C=C)C(C)C >> C#C[C@H]1[C@H](C)[C@@H]1C(C)C  78.8 ± 2.0  2.8 ± 0.4
C#CCC(C=C)C(C)C >> CC(C)[C@H]1C=C=C[C@@H]1C  81.0 ± 2.0  30.7 ± 2.0
C#CCC(C=C)C(C)C >> C=C[C@H]1CC(=C)C[C@H]1C  81.3 ± 0.4  -28.5 ± 0.4
C#CCC(C=C)C(C)C >> CC(C)C1CC#CCC1  100.3 ± 0.4  15.2 ± 0.4
CS/C=C/NN >> CSC/C=N/N  56.2 ± 0.4  -10.2 ± 0.4
CS/C=C/NN >> CSC/C=[NH+]/[NH-]  73.6 ± 0.5  13.3 ± 0.4
CS/C=C/NN >> C.N/N=C/C=S  82.0 ± 0.5  3.3 ± 0.4
C=C(C)C1(C(=C)N)CCCS1 >> C=C(C)/C(CCC=S)=C(\C)N  68.5 ± 2.1  15.0 ± 0.8
C=C(C)C1(C(=C)N)CCCS1 >> C[C@H]1CCC(=N)[C@]12CCCS2  68.7 ± 2.1  -21.0 ± 0.8
C=C(C)C1(C(=C)N)CCCS1 >> C#CN.CC(C)=C1CCCS1  70.3 ± 0.8  39.0 ± 0.8
C=C(C)C1(C(=C)N)CCCS1 >> C=C(C)C1CCCS1.C=C=N  103.1 ± 0.8  29.9 ± 0.8
C=CC(C)C(C)=C=NO >> C=CC(C)C(=C)C#N.O  30.3 ± 2.1  -44.9 ± 0.6
C=CC(C)C(C)=C=NO >> C[C@H]1[C@H]2C/C(=N/O)[C@@]12C  36.4 ± 0.6  -6.2 ± 0.6
CO[C@]1([C@H](C)O)C=NCCC1 >> C=O.CC(O)C1=CNCCC1  58.1 ± 0.8  10.1 ± 0.8
CO[C@]1([C@H](C)O)C=NCCC1 >> C=CO.COC1=CNCCC1  64.7 ± 0.8  26.9 ± 0.8
CO[C@]1([C@H](C)O)C=NCCC1 >> C=CC1(OC)C=NCCC1.O  71.9 ± 0.8  16.6 ± 0.8
CO[C@]1([C@H](C)O)C=NCCC1 >> CC[C@H](O)[C@@]1(O)C=NCCC1  113.5 ± 2.2  -9.8 ± 0.8
CCC(=C=O)C1(C)CC1 >> CCC1=C(C)CCC1=O  46.9 ± 0.4  -39.3 ± 0.4
CCC(=C=O)C1(C)CC1 >> CCC1(C=O)CC12CC2  60.8 ± 2.0  10.3 ± 0.4
CCC(=C=O)C1(C)CC1 >> CC1(C2(C=O)CC2)CC1  62.5 ± 2.0  3.5 ± 0.4
CCC(=C=O)C1(C)CC1 >> C=C.CC1(C#CO)CC1  70.9 ± 0.4  56.5 ± 0.4
CCC(=C=O)C1(C)CC1 >> CC1=CC1.CCC#CO  87.7 ± 0.4  78.5 ± 0.4
CCC(=C=O)C1(C)CC1 >> C/C=C(/C)C(=C=O)CC  100.0 ± 0.4  -9.2 ± 0.4
CC(C)=C(C)N(O)CCl >> C=C(C)/C(C)=N/CCl.O  43.6 ± 0.6  -25.6 ± 0.6
CC(C)=C(C)N(O)CCl >> CC(C)C1(C)ON1CCl  69.3 ± 0.6  3.8 ± 0.6
C#CC(=C=C(C)CN=N)ON >> C#C/C(=C\C(=C)C)ON.N#N  9.7 ± 0.8  -70.7 ± 0.8
C#CC(=C=C(C)CN=N)ON >> C=C(CN=N)C1=C(ON)C1=C  50.2 ± 0.8  3.1 ± 0.8
C=C(O)C(=S)COC >> C=C(O)C(=C)S.C=O  47.5 ± 0.6  15.6 ± 0.6
C=C(O)C(=S)COC >> CC1(O)COCC1=S  47.9 ± 2.1  -14.6 ± 0.6
C=C(O)C(=S)COC >> C=C(O)/C(S)=C\OC  58.5 ± 0.6  2.6 ± 0.6
C=C(O)C(=S)COC >> COCC(=S)C(C)=O  66.0 ± 0.6  -3.5 ± 0.6